Computed reactant, transition state and product (gas phase, electronic energies; ±2 kJ/mol)

C=[OH+].FC(F)CBr → FC(F)C[OH+]CBr

Reactant (Å):
C 0.990 0.571 -0.809
Br 0.145 -1.009 -1.555
C -0.048 1.590 -0.406
F 0.589 2.622 0.155
F -0.867 1.046 0.566
H 1.637 0.960 -1.589
H 1.578 0.254 0.049
H -0.692 1.936 -1.210
C -0.716 -1.861 0.673
O -0.030 -1.283 1.573
H -0.407 -2.868 0.430
H -1.691 -1.484 0.398
H -0.385 -0.397 1.780

Transition state (Å), 197 kJ/mol above it:
C 1.078 0.556 -0.038
Br -0.534 -0.921 -1.786
C 0.202 1.778 -0.086
F 1.121 2.698 0.291
F -0.768 1.714 0.832
H 1.674 0.305 -0.905
H 1.431 0.249 0.935
H -0.211 2.033 -1.056
C -0.725 -1.893 -0.097
O -0.304 -1.035 0.914
H -0.053 -2.738 -0.157
H -1.767 -2.178 -0.017
H -1.043 -0.491 1.221

Product (Å), at 25 kJ/mol:
C 0.840 0.201 0.434
Br -1.072 -0.767 -2.125
C 0.339 1.606 0.107
F 1.209 2.469 0.624
F -0.862 1.741 0.751
H 1.472 -0.224 -0.339
H 1.323 0.194 1.405
H 0.183 1.816 -0.948
C -0.646 -1.652 -0.502
O -0.334 -0.697 0.580
H 0.247 -2.256 -0.610
H -1.495 -2.217 -0.138
H -1.105 -0.136 0.814

Changing bonds at start, saddle and product (Å; atoms numbered as listed): C1-Br2 1.94, 2.80, 3.34; C1-O10 3.19, 2.31, 1.48; Br2-C9 2.54, 1.96, 1.90


C=CC1CN1O → C/C=C\CN=O

Reactant (Å):
C -0.163 1.058 1.374
C 0.825 0.592 0.603
C 0.674 -0.094 -0.694
C -0.628 -0.288 -1.370
N 0.028 -1.456 -0.768
O -0.632 -1.849 0.432
H -1.200 1.018 1.070
H 0.054 1.513 2.330
H 1.844 0.677 0.961
H 1.556 -0.072 -1.316
H -1.520 0.049 -0.862
H -0.668 -0.296 -2.449
H -0.385 -1.204 1.113

Transition state (Å), 88 kJ/mol above it:
C -0.180 0.620 1.431
C 0.858 0.660 0.491
C 0.709 0.215 -0.811
C -0.569 -0.319 -1.356
N -0.105 -1.502 -0.635
O -0.732 -1.645 0.504
H -1.185 0.880 1.116
H 0.051 0.873 2.456
H 1.870 0.821 0.839
H 1.584 0.115 -1.433
H -1.498 0.098 -0.976
H -0.563 -0.463 -2.429
H -0.452 -0.708 1.229

Product (Å), at -49 kJ/mol:
C -0.177 0.732 1.479
C 0.894 0.725 0.426
C 0.776 0.171 -0.785
C -0.456 -0.551 -1.235
N -0.308 -1.984 -0.824
O -1.114 -2.322 0.009
H -1.096 1.185 1.107
H 0.143 1.292 2.354
H 1.833 1.204 0.668
H 1.618 0.197 -1.463
H -1.369 -0.156 -0.791
H -0.530 -0.566 -2.321
H -0.427 -0.279 1.800

Bond lengths, start to saddle to product (Å; atoms in order): C3-N5 1.51, 1.91, 2.41; O6-H13 0.97, 1.22, 2.80; C1-H13 2.29, 1.37, 1.09


C/C=N\COC(C)(N)C[SiH3] → C/C=N\CO.CC(=N)C[SiH3]

Reactant (Å):
C -4.128 0.471 -0.403
C -3.535 -0.907 -0.437
N -2.311 -1.243 -0.366
C -1.321 -0.203 -0.228
O -0.064 -0.821 -0.316
C 1.052 -0.048 0.153
C 1.087 1.323 -0.507
N 1.059 0.132 1.590
C 2.265 -0.886 -0.231
Si 3.851 -0.407 0.651
H -3.413 1.236 -0.117
H -4.965 0.496 0.294
H -4.526 0.722 -1.388
H -4.245 -1.724 -0.547
H -1.440 0.293 0.744
H -1.431 0.547 -1.019
H 2.023 1.825 -0.273
H 0.272 1.954 -0.152
H 1.000 1.213 -1.587
H 0.935 -0.760 2.053
H 0.326 0.754 1.902
H 2.043 -1.928 0.015
H 2.399 -0.854 -1.313
H 4.055 1.054 0.662
H 4.986 -1.018 -0.076
H 3.877 -0.915 2.035

Transition state (Å), 205 kJ/mol above it:
C -4.620 0.653 -0.691
C -3.872 -0.647 -0.842
N -2.640 -0.902 -0.666
C -1.728 0.160 -0.224
O -0.652 -0.327 0.457
C 1.621 -0.046 0.572
C 1.399 1.283 -0.059
N 1.238 -0.244 1.817
C 2.562 -0.983 -0.080
Si 4.335 -0.671 0.503
H -3.987 1.490 -0.416
H -5.403 0.542 0.061
H -5.117 0.892 -1.631
H -4.495 -1.485 -1.158
H -2.270 0.895 0.392
H -1.410 0.686 -1.147
H 2.360 1.803 -0.119
H 0.699 1.874 0.519
H 1.018 1.154 -1.070
H 1.435 -1.166 2.180
H 0.190 -0.019 1.791
H 2.296 -2.014 0.153
H 2.531 -0.853 -1.161
H 4.702 0.730 0.229
H 5.244 -1.577 -0.219
H 4.414 -0.924 1.953

Product (Å), at 22 kJ/mol:
C -4.011 2.169 1.234
C -4.334 1.158 0.172
N -3.623 0.187 -0.229
C -2.324 -0.010 0.370
O -1.738 -1.127 -0.235
C 1.846 -1.160 -0.413
C 1.358 -0.554 -1.694
N 1.015 -1.370 0.536
C 3.317 -1.445 -0.324
Si 4.311 0.058 0.221
H -2.968 2.141 1.535
H -4.635 1.991 2.113
H -4.248 3.171 0.877
H -5.304 1.269 -0.310
H -2.430 -0.170 1.451
H -1.705 0.885 0.214
H 1.834 0.415 -1.846
H 0.278 -0.436 -1.683
H 1.650 -1.183 -2.536
H 1.471 -1.772 1.351
H -0.845 -1.230 0.137
H 3.508 -2.247 0.393
H 3.698 -1.772 -1.293
H 4.048 1.200 -0.673
H 5.747 -0.273 0.172
H 3.932 0.415 1.600

Bond lengths, start to saddle to product (Å; atoms in order): O5-C6 1.44, 2.29, 3.59; N8-H21 1.01, 1.07, 1.91; O5-H21 2.75, 1.61, 0.97